Isomers by computed energy, kcal/mol (gas phase, electronic energies; best shapes found; machine-learned potential, ±0.5 kcal/mol)

isomer,energy
C=C(F)C1=NCC1,0.0
C=C=C(F)N1CC1,30.2
C=C=C1CN1CF,36.7
C=C=C1CCN1F,61.2